Computed reactions and their energies (gas phase, no zero-point energy; relative to the pair in contact; products in contact; ±0.5 kcal/mol)

reaction, reaction energy (kcal/mol)
O=C=NCCCl.[BH4-] -> B.CCN=C=O.[Cl-] | -10.2
O=C=NCCCl.[BH4-] -> B.CCCl.N#C[O-] | +0.3